Loss of hydrogen sulfide, calculated barrier and reaction energy (electronic energies, gas phase; products apart; closed-shell steps only)

(barrier, reaction energy; kJ/mol)
C#CC1(S)CCN1 → C#CC1=NCC1.S: 181 ± 2, 58 ± 2
C[C@H]1C[C@@](S)(CBr)N1 → CC1C/C(=C/Br)N1.S: 186 ± 3, 86 ± 2
CC(F)(S)CS → C/C(F)=C\S.S: 289 ± 2, 89 ± 2
NOC1(S)CN1 → NOC1=NC1.S: 234 ± 2, 105 ± 2
CC(C)(S)C(=C=N)C1CO1 → CC(C)=C(C#N)C1CO1.S: 169 ± 3, -25 ± 3
C=C1C[C@H](C)C[C@@H]1S → C=C1C=CC(C)C1.S: 259 ± 9, 68 ± 2